Easiest reactions found, calculated (gas phase, no zero-point energy; products apart, ions in contact; from a machine-learned potential)

From COC1(Cl)CCN(S)C1=S
- COC1=CCN(S)C1=S.Cl: energy change 13 ± 1 kcal/mol, Ea = 38 ± 1 kcal/mol  (loss of hydrogen chloride)
- C=O.SC1=C(Cl)CCN1S: energy change 31 ± 1 kcal/mol, Ea = 61 ± 1 kcal/mol  (loss of formaldehyde)
- CCl.O=C1CCN(S)C1=S: energy change 4 ± 1 kcal/mol, Ea = 66 ± 1 kcal/mol  (loss of chloromethane)
- C=CC(Cl)(OC)C(=S)NS: energy change 19 ± 1 kcal/mol, Ea = 80 ± 2 kcal/mol
From CC1=CCCN1CS
- CC1=CCC[NH+]1C[S-]: energy change 24 ± 1 kcal/mol, Ea = 33 ± 1 kcal/mol  ([1,3] hydrogen shift)
- CC1=[N+](C[S-])CCC1: energy change 12 ± 1 kcal/mol, Ea = 33 ± 1 kcal/mol  ([1,5] hydrogen shift)
- [CH2-][SH+]C1CCN=C1C: energy change 47 ± 1 kcal/mol, Ea = 56 ± 1 kcal/mol  ([2,3] sigmatropic shift)
- C=NCC/C=C(/C)S: energy change 13 ± 1 kcal/mol, Ea = 62 ± 1 kcal/mol
- C=[SH+].CC1=CCC[N-]1: energy change 60 ± 2 kcal/mol, Ea = 63 ± 2 kcal/mol  (dissociation)